Calculated relative energies of isomers, kJ/mol (electronic energies, gas phase; best shapes found; ±3 kJ/mol)

CC1COC=N/C1=C\CO < C=CC1=N[C@H](O)OC[C@@H]1C < CC1COCN=C1/C=C/O < OCC[C@]12C[C@H]1COC=N2 < C=N/C(=C\CO)C(C)C=O < C[C@H]1COCN=C1[C@H]1CO1
0, 9, 26, 39, 81, 98

CCCCC1(C)C=C[SiH2]O1 < CCCCC(C)=C=C[SiH2]O < C#CC(C)(CCCC)O[SiH3] ≈ CCCCC(O[SiH3])=C1CC1
0, 72, 179, 179

C[C@H]1C(=N)CC[C@H]1C=O < C[C@H]1C(N)=CC[C@H]1C=O < C[C@@H]1[C@H]2C=C[C@]1(N)OC2 < C/C=C(\N)C1CC=CO1 < C=C[C@]1(N)OC=C[C@H]1C < C[C@H]1C(=N)[C@@H]2C[C@H]1[C@@H]2O < CCC(C=O)CC=C=N < C[C@@H]1[C@H]2C=C[C@]1(N)[C@@H]2O
0, 10, 48, 67, 77, 79, 112, 145

O=C1CCNC1F < OC1=CCNC1F < O=CCC/N=C/F < F[C@]12CCN[C@H]1O2 < OC1(F)[C]NCC1
0, 39, 67, 83, 134

CCCOC(=O)[SiH3] < OC1([SiH3])CCCO1 < O=C([SiH3])CCCO < C=CCC(O)(O)[SiH3] < OCC/C=C(\O)[SiH3]
0, 33, 57, 76, 82

[CH2-]/[NH+]=N/C(N)(F)Cl < NC(F)(Cl)N1CN1 < NC(F)(Cl)N1[CH-][NH2+]1
0, 7, 234

CC1=COCNC1=O < CC1=COCN=C1O < C=NC(=O)C(C)C=O < C/C(C=O)=C/OC=N < CC1=C([O-])[NH+]=COC1 < C=C1[C@H]2OCN[C@@]12O
0, 38, 72, 96, 137, 256

CC(S)C(=N)N < CC(S)=C(N)N < CC([S-])C(N)=[NH2+] < C/C(S)=C(\[NH-])[NH3+]
0, 23, 55, 187

C[C@H]1O[Si@H]2CCC[C@@H]1P2C < CC(=O)C1CCC[SiH2]P1C < C/C(O)=C1\CCC[SiH2]P1C < C/C1=C/CCC[SiH2]P(C)O1 < C=C(O)C1CCC[SiH2]P1C < CP[SiH2]CC/C=C/C(C)=O < C=P[SiH2]CCC/C=C(/C)O
0, 109, 135, 149, 161, 195, 257

C=N[C@H](C)[C@H](C)[C@@H](C)C=O < C=NC(C)/C(C)=C(/C)CO < C=N[C@H](C)[C@H](C)[C@]1(C)CO1
0, 41, 76